[R]C1=CC(=O)OC1=O with vinyl alcohol (addition): calculated barriers for 14 substituents R (gas phase, no zero-point energy; relative to separate molecules; lowest routes found)

R = trimethylsilyl: C=CO.C[Si](C)(C)C1=CC(=O)OC1=O → C[Si](C)(C)C1(CC=O)CC(=O)OC1=O

barrier, reaction energy (kcal/mol)
R = silyl, 22.9 ± 0.8, -30.0 ± 0.8
R = fluoromethyl, 23.7 ± 0.8, -32.3 ± 0.8
R = trimethylsilyl, 22.9 ± 1.0, -30.2 ± 1.0
R = dihydroxyboryl, 24.3 ± 0.9, -25.5 ± 0.9
R = aminomethyl, 25.9 ± 0.8, -29.7 ± 0.8
R = vinyl, 27.7 ± 0.5, -26.1 ± 0.5
R = H, 22.6 ± 0.4, -33.4 ± 0.4
R = methylsulfonyl, 15.7 ± 1.0, -40.6 ± 1.0
R = hydroxymethyl, 23.8 ± 0.5, -31.6 ± 0.5
R = chloromethyl, 23.9 ± 0.8, -32.1 ± 0.8
R = methylthio, 26.5 ± 0.8, -30.1 ± 0.8
R = formyl, 24.5 ± 0.5, -33.7 ± 0.5
R = acetoxy, 25.3 ± 0.6, -31.4 ± 0.6
R = cyclobutyl, 25.6 ± 0.6, -30.0 ± 0.6